Loss of hydrogen fluoride: 6 computed examples (electronic energies, gas phase; closed-shell steps only; machine-learned potential, ±2 kJ/mol)

(barrier; kJ/mol)
C[C@@H](N)[C@@](N)(F)CBr>>C/C(N)=C(/N)CBr.F  322
CCNC(C)(F)C#CO>>CCNC(C)=C=C=O.F  132
COC(C)(F)CCN>>C=C(CCN)OC.F  210
C#C/C=N\C(=C)F>>C#C/C=N\C#C.F  295
BN/C(O)=C(/N)F>>BNC(O)=C=N.F  287
C[C@@H]1C(=C=O)C[C@]1(C)F>>C=C1CC(=C=O)C1C.F  268